Calculated barriers (gas phase, electronic energies; relative to separate molecules; closed-shell steps only)

**C=C1C(=C=O)SC1(F)NC**
  C=C(C(S)=C=O)/C(F)=N/C   barrier 18.4 ± 0.7 kcal/mol
  C=C1C(=C=O)S/C1=N/C.F   barrier 43.3 ± 0.7 kcal/mol  (loss of hydrogen fluoride)
**C=C=C(N)C/N=C\C**
  C=NC(C)CC#CN   barrier 37.0 ± 0.6 kcal/mol  ([3,3] sigmatropic shift)
  C=CC(=N)C/N=C\C   barrier 50.7 ± 0.6 kcal/mol  ([1,3] hydrogen shift)
  C=C=C=N.C=NCC   barrier 66.7 ± 0.6 kcal/mol
**C=C(C)SCN.C=CC/C=C/Cl**
  C[C@@H](C[C@@H]1CC=C[C@@H]1Cl)SCN   barrier 57.2 ± 2.2 kcal/mol
  C=CCCC(Cl)CC(=C)SCN   barrier 90.6 ± 0.9 kcal/mol  (addition)
**CCC1=C(N)OCSC1**
  C=C(CC)C(N)=O.C=S   barrier 28.6 ± 0.7 kcal/mol  (retro-[4+2] cycloaddition)
  CCC1CSCOC1=N   barrier 62.2 ± 0.6 kcal/mol  ([1,3] hydrogen shift)
  CCC(=C=N)CSCO   barrier 65.8 ± 0.6 kcal/mol
  C.C=C1CSCOC1=N   barrier 70.0 ± 0.6 kcal/mol  (loss of methane)
**C/C=N/CON1C=CC1**
  C=C/C=N/OC/N=C/C   barrier 19.1 ± 0.6 kcal/mol  (ring opening)
  CC1N=CON2CC1C2   barrier 50.3 ± 0.6 kcal/mol
  C=CNCON1C=CC1   barrier 70.9 ± 0.6 kcal/mol  ([1,3] hydrogen shift)
**C/N=C1\OC[C@@H]2CC[C@H]12**
  CNC1=C2CCC2CO1   barrier 76.8 ± 0.6 kcal/mol  ([1,3] hydrogen shift)
  C/N=C/[C@H]1CC[C@H]1C=O   barrier 81.5 ± 0.6 kcal/mol